Isomers by computed energy, kJ/mol (electronic energies, gas phase; best shapes found; ±2 kJ/mol)

CC(=N)OCC(N)=O < CC(=N)OCC(=N)O < C=C1NC(N)(O)CO1 < CC(=[NH2+])O/C=C(/N)[O-]
0, 49, 88, 165